Calculated reaction path (gas phase, no zero-point energy; from a machine-learned potential, ±3 kJ/mol)

CN/C=C(\NC)C(C)O → C/N=C/[C-]([NH2+]C)C(C)O ([1,4] hydrogen shift)

23
reactant, positions in Å
C -3.2 -0.6 0.9
N -1.8 -0.2 1.1
C -1.1 0.2 0.0
C 0.2 0.1 -0.1
N 1.0 -0.6 0.9
C 1.5 0.4 1.9
C 1.0 0.6 -1.3
C 2.1 -0.4 -1.9
O 0.1 1.0 -2.4
H -3.3 -1.5 0.3
H -3.6 -0.8 1.9
H -3.7 0.2 0.5
H -1.2 -0.8 1.7
H -1.7 0.8 -0.7
H 1.7 -1.1 0.6
H 2.2 1.1 1.5
H 1.9 -0.1 2.7
H 0.6 0.9 2.3
H 1.5 1.5 -1.1
H 2.8 -0.5 -1.1
H 2.5 0.1 -2.7
H 1.6 -1.3 -2.1
H -0.4 0.2 -2.6

23
transition state, 134 kJ/mol above the reactant
C -3.1 -0.9 1.1
N -1.7 -0.6 0.9
C -1.2 0.1 -0.1
C 0.1 0.1 -0.3
N 0.7 -0.6 0.8
C 1.4 0.2 1.8
C 1.0 0.9 -1.3
C 2.1 0.0 -1.8
O 0.1 1.4 -2.3
H -3.3 -1.9 1.3
H -3.5 -0.3 1.9
H -3.7 -0.6 0.2
H -0.2 -1.0 1.2
H -1.9 0.6 -0.8
H 1.3 -1.4 0.5
H 2.2 0.8 1.4
H 1.8 -0.4 2.7
H 0.7 1.0 2.2
H 1.4 1.8 -0.8
H 2.8 -0.3 -1.0
H 2.7 0.6 -2.5
H 1.7 -0.8 -2.3
H -0.4 0.6 -2.6

23
product, 129 kJ/mol relative to the reactant
C -3.2 -0.5 1.2
N -1.7 -0.5 1.0
C -1.3 0.1 -0.1
C 0.1 -0.1 -0.4
N 0.7 -0.8 0.7
C 1.4 0.1 1.7
C 0.9 0.8 -1.3
C 2.2 0.1 -1.7
O 0.1 1.1 -2.5
H -3.6 -1.5 1.1
H -3.4 -0.1 2.2
H -3.7 0.2 0.5
H -0.1 -1.2 1.2
H -1.9 0.7 -0.7
H 1.4 -1.5 0.4
H 2.1 0.7 1.3
H 1.8 -0.5 2.5
H 0.6 0.7 2.1
H 1.1 1.7 -0.9
H 2.9 -0.0 -0.8
H 2.7 0.7 -2.4
H 2.0 -0.9 -2.2
H -0.3 0.2 -2.7

Bond lengths, start to saddle to product (Å; atoms in order): N2–H13 1.01, 1.52, 1.77; N5–H13 2.33, 1.14, 1.06